Computed reactions, easiest found (electronic energies, gas phase; from a machine-learned potential)

From CC1=C=CN2CC2=C1S
- C=C1[N-]C=C=C(C)C1=[SH+]: energy change -30.3 ± 2.1 kcal/mol, barrier 2.4 ± 0.7 kcal/mol  (ring opening)